Retro-[2+1] cycloaddition: 5 computed examples (gas phase, electronic energies; products apart; ±2 kJ/mol)

reaction energy, barrier in kJ/mol
CC1(OC=O)NC1=O | CC(=N)OC=O.[C-]#[O+] | -92 | 109
CN1C(=N)C1CN | C/N=C/CN.[C-]#[NH+] | 20 | 148
CC1(PCN)CC1=O | C=C(C)PCN.[C-]#[O+] | -68 | 149
CN1C(=N)C1CN | C/N=C\CN.[C-]#[NH+] | 41 | 165
CC1O/C1=N\OC(=O)Cl | CC=O.[C-]#[N+]OC(=O)Cl | 113 | 192